Loss of ammonia: 6 computed examples (gas phase, electronic energies; products apart; closed-shell steps only; from a machine-learned potential)

(reaction energy, barrier; eV)
C[C@H](C=N)[C@@](C)(N)O>>CC(=O)C(C)C=N.N  0.35 ± 0.02  1.82 ± 0.02
CCCONCN>>C=NOCCC.N  0.27 ± 0.02  2.44 ± 0.02
NC/C=C1\CCOC1>>C=CC1=CCOC1.N  0.41 ± 0.02  2.62 ± 0.02
NCC1C=COC=C1>>C=C1C=COC=C1.N  0.21 ± 0.02  2.94 ± 0.02
C/C(N)=C/C(C)(C)C(C)(C)N>>C=C(C)C(C)(C)/C=C(/C)N.N  0.61 ± 0.03  3.07 ± 0.03
C/N=C/N>>N.[C-]#[N+]C  0.97 ± 0.01  3.77 ± 0.01